Calculated start, saddle point and product (gas phase, electronic energies; ±0.6 kcal/mol)

CNC1N(C)C1(C)C → C=NC(C)(C)CNC

22
reactant, positions in Å
C 2.4 -1.4 -0.7
N 1.9 -0.1 -0.4
C 0.6 -0.2 0.3
N -0.6 -0.6 -0.4
C -1.5 -1.5 0.2
C -0.5 0.8 0.1
C -0.4 1.9 -0.9
C -1.3 1.2 1.3
H 2.7 -1.9 0.2
H 3.3 -1.3 -1.3
H 1.7 -2.0 -1.3
H 1.7 0.5 -1.2
H 0.7 -0.6 1.3
H -1.3 -2.5 -0.2
H -1.4 -1.6 1.3
H -2.5 -1.3 0.0
H 0.1 1.5 -1.8
H 0.1 2.7 -0.5
H -1.4 2.2 -1.2
H -0.9 2.1 1.8
H -2.4 1.3 1.1
H -1.3 0.4 2.1

22
transition state, 52 kcal/mol above the reactant
C 2.9 -0.5 0.4
N 1.6 0.1 0.4
C 0.4 -0.5 0.1
N -1.7 -0.9 -0.7
C -1.9 -1.5 0.5
C -0.8 0.3 -0.4
C -0.4 1.0 -1.7
C -1.3 1.3 0.6
H 3.1 -1.0 1.4
H 3.6 0.2 0.1
H 2.9 -1.3 -0.3
H 1.5 1.0 0.8
H 0.6 -1.5 -0.4
H -2.3 -2.5 0.4
H -0.7 -1.5 0.9
H -2.4 -0.9 1.3
H -0.1 0.2 -2.5
H 0.4 1.7 -1.5
H -1.3 1.5 -2.1
H -0.6 2.1 0.7
H -2.2 1.7 0.3
H -1.5 0.8 1.6

22
product, -9 kcal/mol relative to the reactant
C 3.0 -0.2 0.4
N 1.7 0.4 0.2
C 0.6 -0.6 0.1
N -1.6 -1.2 -0.5
C -2.7 -1.2 0.2
C -0.7 -0.0 -0.3
C -0.6 0.6 -1.7
C -1.2 1.0 0.7
H 3.0 -0.9 1.3
H 3.7 0.5 0.6
H 3.3 -0.8 -0.5
H 1.5 1.0 1.0
H 0.9 -1.3 -0.7
H -3.3 -2.1 0.1
H 0.5 -1.2 1.0
H -3.0 -0.5 0.9
H -0.4 -0.1 -2.4
H 0.2 1.4 -1.7
H -1.6 1.1 -2.0
H -0.4 1.9 0.7
H -2.1 1.5 0.4
H -1.2 0.6 1.7

Changing bonds at start, saddle and product (Å; atoms numbered as listed): C3-N4 1.47, 2.28, 2.37; C5-H15 1.09, 1.27, 3.25; C3-H15 2.62, 1.67, 1.10